Computed activation energies (gas phase, electronic energies; closed-shell steps only)

reaction, barrier (kJ/mol)
CO[C@@]1(NP)OOCC[C@H]1C>>CO/C(=N/P)C(C)CCOO  206 ± 3
CO[C@@]1(NP)OOCC[C@H]1C>>COC(=O)C(C)CCO.N=P  231 ± 9
CO[C@@]1(NP)OOCC[C@H]1C>>CC1CCOO/C1=N/P.CO  247 ± 3
CO[C@@]1(NP)OOCC[C@H]1C>>CO/C(NP)=C(/C)CCOO  270 ± 3
CO[C@@]1(NP)OOCC[C@H]1C>>COC1=C(C)CCOO1.NP  327 ± 3
N[C@@]1(S)C=NO[C@H](F)[C@]1(O)F>>[NH3+][C@@]1([S-])C=NO[C@H](F)[C@]1(O)F  148 ± 3
N[C@@]1(S)C=NO[C@H](F)[C@]1(O)F>>N=C1C=NO[C@H](F)[C@]1(O)F.S  207 ± 9
N[C@@]1(S)C=NO[C@H](F)[C@]1(O)F>>F.N[C@@]1(S)C=NO[C@H](F)C1=O  219 ± 3
N[C@@]1(S)C=NO[C@H](F)[C@]1(O)F>>N=C[C@@](N)(S)[C@@](O)(F)C(=O)F  235 ± 9
N[C@@]1(S)C=NO[C@H](F)[C@]1(O)F>>N[C@@]12S[C@@H]1NO[C@H](F)[C@]2(O)F  259 ± 3
N=C1CCC(=N)C1=C(Br)CCl>>C=C(Br)C1=C(NCl)CCC1=N  211 ± 9
N=C1CCC(=N)C1=C(Br)CCl>>N=C1CCC2=C1[C@@H](Br)[C@@H](Cl)N2  268 ± 3
N=C1CCC(=N)C1=C(Br)CCl>>Br.N=C1CCC(=N)C1=C=CCl  319 ± 4
N=C1CCC(=N)C1=C(Br)CCl>>N#CCCC(=N)/C=C(\Br)CCl  400 ± 3
N=C1CCC(=N)C1=C(Br)CCl>>CCC(=N)/C(C#N)=C(/Br)CCl  408 ± 3
C=C(C)[C@H]1CC[C@H](C#N)CC1>>C=CC(CCC=C=N)C(=C)C  372 ± 3
C=C=C(OCO)C(C)(C)C>>C=CC(=O)C(C)(C)C.C=O  132 ± 2
C=C=C(OCO)C(C)(C)C>>C=C(C)C.CC#COCO  275 ± 2
N#CCC1CCCCC1>>C1=CCCCC1.C=C=N  318 ± 3
N#CCC1CCCCC1>>C1=NC1C1CCCCC1  373 ± 9
N#CCC1CCCCC1>>N=C=CC1CCCCC1  393 ± 3
N#CCC1CCCCC1>>C#N.C=C1CCCCC1  434 ± 3
N#CCC1CCCCC1>>[C]1C[C@H]2CC[C@H](CC2)N1  435 ± 3
N#CCC1CCCCC1>>[C]1CC2(CCCCC2)N1  516 ± 3
O=C[C@H]1CC[C@@H](B(O)O)CC1>>OB(O)O[C@H]1[C@H]2CC[C@@H]1CC2  183 ± 3
O=C[C@H]1CC[C@@H](B(O)O)CC1>>C=O.OB(O)C1CC=CCC1  332 ± 3
O=C[C@H]1CC[C@@H](B(O)O)CC1>>CCC(CCC=C=O)B(O)O  377 ± 3
CCOCN(C)C(=O)Cl>>CC(Cl)OCN(C)C=O  265 ± 3
CCOCN(C)C(=O)Cl>>C=C.CN(CO)C(=O)Cl  296 ± 3
CCOCN(C)C(=O)Cl>>CC=O.CN(C)C(=O)Cl  333 ± 3
CCOCN(C)C(=O)Cl>>CCO/C=N\C.O=CCl  342 ± 3
CCOCN(C)C(=O)Cl>>C=O.CCN(C)C(=O)Cl  347 ± 3
CCOCN(C)C(=O)Cl>>CNCOCCC(=O)Cl  381 ± 3
CC[C@H]1CC[C@H](CC#N)CC1>>C=C=N.CCC1CC=CCC1  327 ± 3
C[B-]1([O+](Br)CCl)COC1=S>>CB(COC#[S+])OCCl.[Br-]  42 ± 9
C[Si]1(C)CC=CCC1Cl>>C[Si](C)(Cl)C1CC=CC1  213 ± 3
C[Si]1(C)CC=CCC1Cl>>C[Si]1(C)C[C@@H]2CC[C@@]21Cl  320 ± 9
C[Si]1(C)CC=CCC1Cl>>C=C/C=C\C(Cl)[SiH](C)C  345 ± 3
C[Si]1(C)CC=CCC1Cl>>C=C/C=C\[Si](C)(C)CCl  378 ± 9
C[Si]1(C)CC=CCC1Cl>>C.C[Si]1=C(Cl)CC=CC1  393 ± 3
C[Si]1(C)CC=CCC1Cl>>C=[Si](C)C/C=C\CCCl  400 ± 3
CCCC(=S)CC(N)(O)Br>>CCCC(S)(Br)CC(N)=O  18 ± 3
CCCC(=S)CC(N)(O)Br>>Br.CCCC(=S)CC(N)=O  49 ± 3
CCCC(=S)CC(N)(O)Br>>C=C(S)CCC.N=C(O)Br  200 ± 3
CCCC(=S)CC(N)(O)Br>>C=C.C=C(S)CC(N)(O)Br  217 ± 3